Isomers, calculated energies in kcal/mol (electronic energies, gas phase; best shapes found; ±0.6 kcal/mol)

| isomer | energy |
|---|---|
| N=C1CC=CC1CO | 0 |
| N#CCCC1CCO1 | 8 |
| CC[C@H]1OC[C@H]1C#N | 8 |
| N=C1CC[C@H]2OC[C@@H]12 | 9 |
| NC1=CC[C@H]2OC[C@@H]12 | 10 |
| NC1=C2COC2CC1 | 27 |